Easiest reactions found, calculated (gas phase, electronic energies; reactants and products apart; closed-shell steps only)

product, barrier, reaction energy (kcal/mol)

C=CC(F)(Cl)SS
CC1S(=S)C1(F)Cl	25.1 ± 0.5	14.6 ± 0.5
C=CC(F)(S)SCl	40.9 ± 0.5	8.4 ± 0.5
C=CC(Cl)=S=S.F	42.3 ± 0.5	11.9 ± 0.5
F[C@]1(SS)C[C@@H]1Cl	59.2 ± 2.1	10.2 ± 0.5

---

C/C=C\C(C)(C)C(C)(N)O
CC(=N)O.CCC=C(C)C	53.3 ± 0.7	4.5 ± 0.7
C=C(N)O.CCC=C(C)C	63.7 ± 0.7	17.6 ± 0.7
[CH2-]C([NH3+])(O)C(C)(C)/C=C\C	71.1 ± 0.7	67.5 ± 0.7
C.C/C=C\C(C)(C)C(N)=O	77.4 ± 0.7	-7.3 ± 0.7
C[C@H]1CC(C)(C)[C@@](C)(O)N1	100.1 ± 0.7	-17.1 ± 0.7

---

CCC1OCN2CCN=C12
CCC1=C2[N-]CC[NH+]2CO1	89.7 ± 0.7	53.9 ± 0.7
CCC1/C=N/C/C=N\CO1	105.9 ± 0.8	36.5 ± 0.7

---

FC1OC=C1Br.NN/C=C(\N)O
NN[C@H](C(N)=O)[C@H]1O[C@H](F)[C@@H]1Br	12.4 ± 0.8	-63.8 ± 0.8
N=C(O)[C@H](NN)[C@@]1(Br)CO[C@H]1F	26.2 ± 0.8	-49.3 ± 0.9

---

CC(=O)CNN.OC1CC1=S
C[C@](O)(CNN)O[C@@H]1CC1=S	34.5 ± 0.8	-13.0 ± 0.8
CC(=O)CN(N)S[C@H]1C[C@@H]1O	38.4 ± 0.8	-24.1 ± 0.8

---

CC(C/C(S)=C\N)/C(N)=C/Br
C[C@H]1CC(=S)[C@@H](N)[C@]1(N)CBr	31.5 ± 0.8	-14.2 ± 0.8
C[C@H](C[C@@H]1S[C@@H]1N)/C(N)=C/Br	42.3 ± 0.8	3.2 ± 0.8
CC(CC(=S)CN)/C(N)=C/Br	56.8 ± 0.8	5.4 ± 0.8
CC(CC#CN)/C(N)=C/Br.S	93.8 ± 0.8	41.8 ± 0.8

---

CC=C=C(NN)OC
C/C=C/C(=N/N)OC	42.0 ± 0.6	-28.7 ± 0.6
C/C=C\C(=N\N)OC	45.5 ± 0.6	-25.7 ± 0.6
C=O.CCC#CNN	54.6 ± 0.6	19.0 ± 0.6
C/C=C(/C)C(=O)NN	56.6 ± 0.6	-51.0 ± 0.6

---

N#CC1(O)NO1
N#C/C(O)=[NH+]/[O-]	42.3 ± 0.4	-10.3 ± 0.4
N#CC(=O)NO	47.7 ± 0.4	-21.1 ± 0.4
N#CC(=O)ON	48.7 ± 0.4	-19.4 ± 0.4
N#COC(=N)O	65.1 ± 2.0	-41.6 ± 0.4

---

CCNC(C)(CC)N(C)C
CC/N=C(\C)CC.CNC	54.0 ± 0.7	10.9 ± 0.7
CC.CC/N=C(/C)N(C)C	88.5 ± 0.7	10.0 ± 0.7

---

CSC(C)N.OC1=CSBO1
CSC(C)N.O=C1CSBO1	30.2 ± 0.8	-15.1 ± 0.8

---

C=C=C[C@H]1C=NC(=O)[C@H](C)C1
C=C=CC(CC=C)CN=C=O	63.5 ± 0.8	8.8 ± 0.8
C=C=CC(/C=C\C)CN=C=O	71.3 ± 0.8	6.2 ± 0.8
C=C=C[C@H]1CN=C2O[C@]2(C)C1	76.5 ± 0.8	49.7 ± 0.8

---

NC1=C(O)N=C(S)C1
NC1C=C(S)N=C1O	35.0 ± 0.6	0.5 ± 0.6
NC1=CC(S)N=C1O	35.1 ± 0.6	-7.5 ± 0.6
NC1=C([O-])[NH+]=C(S)C1	50.7 ± 0.6	20.1 ± 0.6
NC1=C(O)N2SC2C1	52.3 ± 2.1	22.0 ± 0.6
NC1CC(S)=NC1=O	67.4 ± 0.6	-13.1 ± 0.6
N=C1CC(S)N=C1O	76.0 ± 0.7	-5.9 ± 0.6